Calculated start, saddle point and product (gas phase, electronic energies; machine-learned potential, ±0.7 kcal/mol)

CC[C@@H](N)O[C@H](O)C(=O)F → CC[C@H]1NC(=O)[C@@H](O)O1.F (loss of hydrogen fluoride)

Start (Å)
C -1.192 -1.774 1.586
C -0.317 -1.764 0.341
C 0.468 -0.479 0.174
N 1.347 -0.428 -0.976
O -0.485 0.565 0.069
C 0.088 1.832 -0.047
O -0.862 2.789 0.277
C 0.545 2.085 -1.483
O -0.105 1.936 -2.460
F 1.763 2.645 -1.529
H -1.945 -0.992 1.532
H -1.694 -2.733 1.699
H -0.593 -1.604 2.481
H -0.924 -1.904 -0.556
H 0.403 -2.584 0.377
H 1.089 -0.300 1.060
H 2.202 -0.938 -0.805
H 0.895 -0.819 -1.793
H 0.927 1.956 0.638
H -1.582 2.704 -0.358

Saddle point (Å), 24.4 kcal/mol above the start
C -0.860 -1.966 1.751
C -0.285 -1.709 0.366
C 0.286 -0.320 0.256
N 0.858 -0.038 -1.094
O -0.721 0.641 0.423
C -0.190 1.882 -0.070
O -1.188 2.783 -0.296
C 0.459 1.406 -1.370
O 0.230 1.794 -2.472
F 2.355 1.608 -0.817
H -1.655 -1.259 1.972
H -1.266 -2.973 1.814
H -0.091 -1.864 2.515
H -1.061 -1.817 -0.395
H 0.509 -2.425 0.143
H 1.100 -0.153 0.967
H 1.901 0.241 -1.045
H 0.546 -0.661 -1.831
H 0.534 2.286 0.634
H -1.435 2.735 -1.226

Product (Å), -8.1 kcal/mol from the start
C -0.879 -1.945 1.698
C -0.336 -1.621 0.315
C 0.243 -0.230 0.259
N 0.748 0.128 -1.081
O -0.763 0.731 0.535
C -0.391 1.919 -0.157
O -1.458 2.747 -0.365
C 0.176 1.332 -1.450
O 0.063 1.790 -2.556
F 3.379 0.596 -0.340
H -1.670 -1.249 1.969
H -1.283 -2.954 1.724
H -0.094 -1.876 2.451
H -1.126 -1.689 -0.435
H 0.452 -2.328 0.042
H 1.058 -0.118 0.982
H 2.541 0.472 -0.730
H 0.773 -0.591 -1.789
H 0.369 2.459 0.419
H -1.775 2.618 -1.266

Changing bonds at start, saddle and product (Å; atoms numbered as listed): N4–H17 1.01, 1.08, 1.86; C8–F10 1.34, 1.99, 3.47; N4–C8 2.69, 1.52, 1.38; F10–H17 3.68, 1.46, 0.93